Calculated start, saddle point and product (gas phase, no zero-point energy; from a machine-learned potential, ±0.4 kcal/mol)

CCS(N)(=O)=O → CCS(=N)(=O)O ([1,3] hydrogen shift)

13
reactant, positions in Å
C 0.89 -0.25 -0.38
S 0.05 1.06 0.46
O -0.06 0.70 1.84
O 0.66 2.29 0.05
N -1.46 1.01 -0.19
C 0.30 -1.62 -0.09
H 1.92 -0.17 -0.03
H 0.86 0.00 -1.44
H -1.66 1.86 -0.70
H -2.15 0.82 0.52
H 0.33 -1.83 0.98
H 0.86 -2.38 -0.62
H -0.74 -1.67 -0.42

13
transition state, 47.1 kcal/mol above the reactant
C 0.83 -0.28 -0.38
S -0.16 0.94 0.43
O -0.07 0.74 1.84
O 0.29 2.27 -0.15
N -1.57 1.06 -0.26
C 0.36 -1.68 -0.02
H 1.85 -0.09 -0.04
H 0.76 -0.07 -1.44
H -0.91 2.25 -0.47
H -2.35 0.75 0.30
H 0.43 -1.85 1.05
H 0.99 -2.41 -0.53
H -0.67 -1.83 -0.34

13
product, +25.6 kcal/mol relative to the reactant
C 0.75 -0.27 -0.41
S -0.34 0.88 0.38
O -0.13 0.77 1.79
O 0.32 2.21 -0.19
N -1.73 0.86 -0.22
C 0.40 -1.69 -0.01
H 1.76 0.01 -0.10
H 0.64 -0.10 -1.48
H -0.41 2.77 -0.46
H -2.40 0.50 0.44
H 0.48 -1.82 1.06
H 1.07 -2.39 -0.50
H -0.62 -1.93 -0.31

Changing bonds at start, saddle and product (Å; atoms numbered as listed): N5–H9 1.01, 1.38, 2.33; O4–H9 2.48, 1.24, 0.97